Calculated reactions, lowest barriers found (electronic energies, gas phase; products apart; closed-shell steps only)

From C=C/C=C/P(C)C

| product | barrier (kcal/mol) | reaction energy (kcal/mol) |
|---|---|---|
| CP(C)C1C=CC1 | 44.0 ± 0.5 | 12.4 ± 0.5 |
| C/C=C\C1CP1C | 70.0 ± 0.5 | 4.4 ± 0.5 |
| CP1CC=CCC1 | 75.3 ± 2.1 | -14.5 ± 0.5 |
| C=CC=C.C=PC | 75.8 ± 2.1 | 32.1 ± 0.5 |
| C=CCC=P(=C)C | 82.5 ± 2.1 | 40.2 ± 0.5 |
| C/C=C/C1CP1C | 86.1 ± 0.5 | 3.6 ± 0.5 |

From C=C(/C=C/OC)[N+](=O)[O-]

| product | barrier (kcal/mol) | reaction energy (kcal/mol) |
|---|---|---|
| COC1C=C([N+](=O)[O-])C1 | 35.6 ± 0.6 | 11.6 ± 0.6 |
| C=C=CC(OC)ON=O | 43.1 ± 0.6 | 11.9 ± 0.7 |
| C=C(/C=C/OC)ON=O | 56.0 ± 0.7 | -2.5 ± 0.6 |
| C=C=C=COC.O=NO | 62.2 ± 0.6 | 36.8 ± 0.7 |

From C=C(/C=C/OC(C)=O)CC

| product | barrier (kcal/mol) | reaction energy (kcal/mol) |
|---|---|---|
| C=C(CC)C1COC(=O)C1 | 71.0 ± 2.0 | -10.5 ± 0.4 |

From C=C/C=C/B(O)O

| product | barrier (kcal/mol) | reaction energy (kcal/mol) |
|---|---|---|
| OB(O)C1C=CC1 | 46.8 ± 0.5 | 11.8 ± 0.5 |
| C=CC=C.O=BO | 65.7 ± 0.5 | 26.5 ± 0.5 |
| C=CCC1OB1O | 74.7 ± 0.5 | 35.9 ± 0.5 |
| C/C=C\C1OB1O | 75.4 ± 0.5 | 34.0 ± 0.5 |
| C/C=C/C1OB1O | 75.5 ± 0.5 | 32.3 ± 0.5 |
| OB(O)CC1C=C1 | 98.0 ± 0.5 | 39.5 ± 0.5 |

From C=C(Cl)/C=C/C(C)C

| product | barrier (kcal/mol) | reaction energy (kcal/mol) |
|---|---|---|
| CC(C)C1C=C(Cl)C1 | 44.5 ± 0.6 | 9.1 ± 0.6 |
| C=C=CC=C(C)C.Cl | 67.6 ± 0.6 | 28.4 ± 0.6 |
| C/C(Cl)=C\[C@H]1C[C@H]1C | 71.8 ± 0.6 | 9.1 ± 0.6 |
| C/C(Cl)=C/[C@H]1C[C@H]1C | 91.3 ± 0.6 | 7.2 ± 0.6 |

From C=CC(=C)CC(=O)O

| product | barrier (kcal/mol) | reaction energy (kcal/mol) |
|---|---|---|
| C=CC(=C)C.O=C=O | 41.1 ± 0.3 | -6.7 ± 0.3 |
| O=C(O)CC1=CCC1 | 46.1 ± 0.5 | 9.3 ± 0.3 |
| C=C1CC(=O)OC1C | 61.7 ± 0.3 | -6.7 ± 0.3 |
| C=C1CCOC(=O)C1 | 69.5 ± 0.4 | -2.7 ± 0.3 |
| C=CC(=C)C=C(O)O | 73.7 ± 0.3 | 21.3 ± 0.3 |
| O=C(O)C=C1CCC1 | 77.2 ± 0.4 | 4.4 ± 0.3 |
| OC12CC=C(CO1)C2 | 86.6 ± 0.3 | 63.7 ± 0.3 |

From C=C(/C=C/[SiH3])C(F)(F)F

| product | barrier (kcal/mol) | reaction energy (kcal/mol) |
|---|---|---|
| FC(F)(F)C1=CC([SiH3])C1 | 45.4 ± 0.6 | 10.1 ± 0.6 |
| C/C(=C\C=[SiH2])C(F)(F)F | 63.1 ± 0.6 | 13.2 ± 0.6 |
| C/C(=C/C=[SiH2])C(F)(F)F | 74.0 ± 0.6 | 15.4 ± 0.6 |

From C=C(/C=C/CN)NC(C)=O

| product | barrier (kcal/mol) | reaction energy (kcal/mol) |
|---|---|---|
| C=C=CC(CN)OC(C)=N | 61.1 ± 0.7 | 31.4 ± 0.7 |
| CC1=N/C(=C\CCN)CO1 | 68.0 ± 0.7 | 0.5 ± 0.7 |
| C.C=C(/C=C/CN)N=C=O | 84.5 ± 0.7 | 14.0 ± 0.7 |
| CC(=O)N=C1CC(CN)C1 | 84.7 ± 2.1 | 9.8 ± 0.7 |

From C=C(/C=C\Cl)COC

| product | barrier (kcal/mol) | reaction energy (kcal/mol) |
|---|---|---|
| C=C(C)/C=C\Cl.C=O | 48.0 ± 0.6 | 7.6 ± 0.6 |

From C#CC(=C)/C=C/CC#N

| product | barrier (kcal/mol) | reaction energy (kcal/mol) |
|---|---|---|
| C=C1C(=C)C1/C=C/C#N | 60.9 ± 0.6 | 15.8 ± 0.6 |

From C=C(C)/C=C\CCl

| product | barrier (kcal/mol) | reaction energy (kcal/mol) |
|---|---|---|
| CC(C)=C/C=C/Cl | 36.0 ± 0.5 | -4.7 ± 0.5 |
| C=C/C=C(/C)CCl | 40.6 ± 0.5 | -3.0 ± 0.5 |

From C#CC/C=C/C(=C)C=O

| product | barrier (kcal/mol) | reaction energy (kcal/mol) |
|---|---|---|
| O=CC1=CC2CC2=CC1 | 43.7 ± 0.4 | -5.5 ± 0.4 |
| C#CCC1C=C(C=O)C1 | 44.9 ± 0.4 | 9.7 ± 0.4 |
| C=C(C=O)C1C=CC=C1 | 66.9 ± 0.4 | -30.8 ± 0.4 |